Calculated relative energies of isomers, kcal/mol (electronic energies, gas phase; best shapes found; from a machine-learned potential)

CC(S)C(=O)CCl  0.0
C[C@@H]1S[C@@]1(O)CCl  6.0 ± 0.5
C/C(S)=C(\O)CCl  7.3 ± 0.5
CC(S)/C(O)=C\Cl  9.7 ± 0.5

CC(C=N)ON  0.0
C/C(=C\N)ON  2.1 ± 0.4
C[C@@H]1ON[C@@H]1N  4.3 ± 0.4

CB(C)CC(N)=O  0.0
CB(C)C(N)C=O  25.1 ± 0.5
CBC(N)C(C)=O  31.6 ± 0.5
C[BH-](C)C(N)C#[O+]  57.0 ± 0.5

N=C=NCCCC=N  0.0
N#CN1CCCCN1  8.3 ± 0.6
N=CCCC1N=C1N  17.1 ± 0.6
N=C1C2CCCNN12  39.6 ± 0.6
NC1=[N+]2[N-]CCCC12  69.2 ± 0.6

CC[N+](C)(C)C(C)N  0.0
CC[N+](C)(C)CCN  5.8 ± 0.6
CC[NH2+]CCN(C)C  6.5 ± 0.6
CCN(C)CC[NH2+]C  8.9 ± 0.6

CC(C)/C=C/CBr  0.0
C=C(CC)CCBr  0.8 ± 0.5
C[C@@H]1C[C@@H]1CCBr  7.8 ± 0.5

CNC(C)c1cc(F)co1  0.0
CN[C@@H](C)C#C[C@H](F)C=O  32.7 ± 0.7
CNC(C)C#C/C(F)=C\O  35.5 ± 0.7
CNC(C)C1=C=C(F)CO1  52.5 ± 0.7
CNC(C)=C=C1[C@H](O)[C@H]1F  54.2 ± 0.7

C=C/C=C(/F)Br  0.0
FC1=CC(Br)C1  4.3 ± 0.4
FC1C=C(Br)C1  5.5 ± 0.4
FC1(Br)C=CC1  6.1 ± 0.4
F[C@@H]1[C@@H]2C[C@]12Br  24.2 ± 0.4
FC1(CBr)C=C1  25.4 ± 0.4
F[C@@]12C[C@@H]1[C@@H]2Br  28.5 ± 0.4

C=C/C=N\C=C/C(C)O  0.0
CC=C=N/C=C\C(C)O  8.0 ± 0.6
CC=C=NC[C@@H]1O[C@H]1C  20.3 ± 0.6
C[C@@H](O)[C@H]1[CH-][N+]#C[C@@H]1C  49.3 ± 2.1

C=C(C)B(N)C(N)=S  0.0
C=C1CSC(N)B1N  7.2 ± 0.6
C=C(C)B(N)C(=N)S  12.5 ± 0.6
C=C(C)B1NC1(N)S  53.2 ± 0.6